Computed reactions and their energies (electronic energies, gas phase; products apart; closed-shell steps only; ±4 kJ/mol)

# COC(=O)[C@H]1C=CCC[C@H]1N(C)C
  CNC.COC(=O)C1C=CCC=C1   energy change +76 kJ/mol  (loss of dimethylamine)